Calculated reactions, lowest barriers found (gas phase, no zero-point energy; reactants and products apart)

reactant: N/C=C/CF.O=c1nc(Cl)[pH]o1
product: N=C[C@H](CF)[C@]1(O)N=C(Cl)PO1
barrier: 16.4 ± 0.8 kcal/mol
reaction energy: -10.7 ± 0.8 kcal/mol

reactant: N/C=C/CF.O=c1nc(Cl)[pH]o1
product: N[C@H](/C=C/F)O[C@@H]1N=C(Cl)PO1
barrier: 44.8 ± 0.8 kcal/mol
reaction energy: 5.3 ± 0.8 kcal/mol

reactant: N/C=C/CF.O=c1nc(Cl)[pH]o1
product: N[C@H]1[C@H](CF)OC2=N[C@@]1(Cl)PO2
barrier: 57.6 ± 0.9 kcal/mol
reaction energy: 40.0 ± 0.8 kcal/mol

reactant: CC(C)(C)NC(=O)NCF
product: CC(C)(C)[NH2+]/C([O-])=N/CF
barrier: 47.0 ± 0.7 kcal/mol
reaction energy: 29.7 ± 0.7 kcal/mol

reactant: CC(C)(C)NC(=O)NCF
product: CC(C)(C)/N=C(/O)NCF
barrier: 47.6 ± 0.7 kcal/mol
reaction energy: 18.8 ± 0.7 kcal/mol

reactant: CC(C)(C)NC(=O)NCF
product: CC(C)(C)N=C=O.NCF
barrier: 53.4 ± 0.7 kcal/mol
reaction energy: 19.4 ± 0.7 kcal/mol

reactant: CC(C)(C)NC(=O)NCF
product: CC(C)(C)NC(=N)OCF
barrier: 80.5 ± 0.7 kcal/mol
reaction energy: 23.2 ± 0.7 kcal/mol

reactant: CC(C)(C)NC(=O)NCF
product: CC1(C)CC(O)(NCF)N1
barrier: 89.7 ± 0.7 kcal/mol
reaction energy: 31.0 ± 0.7 kcal/mol

reactant: CC(C)(C)NC(=O)NCF
product: CC(C)(C)N[C]O.N=CF
barrier: 93.5 ± 0.7 kcal/mol
reaction energy: 62.6 ± 0.7 kcal/mol

reactant: CC(C)(C)NC(=O)NCF
product: CC1(C)COC(NCF)N1
barrier: 126.5 ± 2.1 kcal/mol
reaction energy: 28.0 ± 0.7 kcal/mol

reactant: COCNC(=O)NC=O
product: COCN/C(O)=N\C=O
barrier: 43.1 ± 0.6 kcal/mol
reaction energy: 15.1 ± 0.6 kcal/mol

reactant: COCNC(=O)NC=O
product: COCNC(=O)/N=C/O
barrier: 48.0 ± 0.6 kcal/mol
reaction energy: 12.4 ± 0.6 kcal/mol

reactant: COCNC(=O)NC=O
product: COC/N=C(/O)NC=O
barrier: 59.6 ± 0.7 kcal/mol
reaction energy: 24.0 ± 0.6 kcal/mol

reactant: COCNC(=O)NC=O
product: COC[NH2+]C(=O)/N=C\[O-]
barrier: 60.1 ± 0.6 kcal/mol
reaction energy: 31.8 ± 0.6 kcal/mol

reactant: COCNC(=O)NC=O
product: C=NC(=O)NC=O.CO
barrier: 61.5 ± 0.6 kcal/mol
reaction energy: 34.0 ± 0.6 kcal/mol

reactant: COCNC(=O)NC=O
product: COCN=C=O.NC=O
barrier: 66.0 ± 0.6 kcal/mol
reaction energy: 24.8 ± 0.6 kcal/mol